Calculated start, saddle point and product (gas phase, electronic energies; from a machine-learned potential, ±0.5 kcal/mol)

C#CC/C=C/CO → C=C1CC1/C=C/O

15
reactant, positions in Å
C 0.2 -0.2 -0.4
C -0.8 0.6 0.1
C -0.7 2.1 0.1
O -1.9 2.6 -0.5
C 0.2 -1.7 -0.5
C 1.3 -2.3 0.3
C 2.2 -2.8 1.0
H 1.1 0.3 -0.7
H -1.7 0.1 0.4
H -0.8 2.4 1.2
H 0.2 2.4 -0.3
H -1.9 3.5 -0.4
H 0.3 -2.0 -1.5
H -0.8 -2.0 -0.1
H 3.0 -3.2 1.5

15
transition state, 52 kcal/mol above the reactant
C -0.0 -0.2 -1.3
C -0.9 0.4 -0.5
C -0.4 1.4 0.4
O -1.3 2.1 1.2
C 0.2 -1.7 -1.2
C 0.8 -1.5 0.1
C 1.0 -0.8 1.2
H 0.9 0.4 -1.6
H -1.8 -0.1 -0.1
H 0.4 0.4 1.1
H 0.4 2.0 0.0
H -0.8 2.7 1.8
H 0.8 -2.1 -2.0
H -0.7 -2.2 -1.1
H 1.5 -0.9 2.1

15
product, 0 kcal/mol relative to the reactant
C 0.4 -0.1 -0.5
C -0.8 0.6 0.0
C -1.1 1.9 -0.2
O -2.2 2.5 0.2
C 0.3 -1.5 -0.9
C 1.0 -1.2 0.3
C 1.6 -1.6 1.4
H 1.1 0.6 -1.0
H -1.6 0.0 0.6
H 1.9 -0.8 2.2
H -0.4 2.5 -0.8
H -2.2 3.4 0.0
H 0.9 -1.8 -1.8
H -0.7 -2.0 -0.9
H 1.8 -2.6 1.6

Bond lengths, start to saddle to product (Å; atoms in order): C3–H10 1.09, 1.44, 4.68; C1–C6 2.46, 2.13, 1.47; C7–H10 5.91, 1.38, 1.08


C=C=C1NNCC1O → CC#CNNCC=O

16
reactant, positions in Å
C -0.8 1.4 -2.5
C -0.3 1.0 -1.4
C 0.2 0.4 -0.3
N 1.5 0.5 0.3
N 1.4 -0.1 1.6
C 0.5 -1.2 1.4
C -0.6 -0.5 0.6
O -1.4 -1.5 -0.0
H -1.3 2.4 -2.5
H -0.7 0.9 -3.4
H 1.8 1.5 0.4
H 2.3 -0.5 1.8
H 0.9 -2.0 0.8
H 0.1 -1.5 2.4
H -1.3 0.1 1.3
H -1.9 -1.0 -0.7

16
transition state, 40 kcal/mol above the reactant
C -1.1 0.5 -2.2
C -0.0 0.9 -1.4
C 0.5 0.8 -0.3
N 1.6 0.9 0.6
N 1.5 -0.1 1.7
C 0.5 -1.1 1.2
C -0.7 -0.3 0.6
O -1.5 -0.9 -0.1
H -1.9 1.3 -2.4
H -0.9 -0.1 -3.1
H 1.6 1.8 1.0
H 2.4 -0.5 1.7
H 0.9 -1.8 0.5
H 0.2 -1.6 2.1
H -1.0 0.5 1.3
H -1.5 -0.2 -1.3

16
product, 8 kcal/mol relative to the reactant
C -0.1 0.4 -3.1
C 0.3 0.7 -1.7
C 0.6 0.9 -0.6
N 0.9 1.1 0.7
N 1.1 -0.0 1.6
C 0.0 -1.0 1.5
C -1.2 -0.5 2.2
O -2.3 -1.0 2.0
H -0.3 1.3 -3.6
H 0.8 -0.0 -3.7
H 0.4 1.8 1.2
H 2.0 -0.4 1.3
H -0.2 -1.3 0.4
H 0.4 -1.9 2.0
H -1.0 0.3 2.9
H -0.9 -0.3 -3.2

Bond lengths, start to saddle to product (Å; atoms in order): C3–C7 1.52, 1.84, 3.56; O8–H16 0.96, 1.36, 5.42; C1–H16 3.19, 1.27, 1.09


N/C=C\CO → C=CC=N.O (loss of water)

12
reactant, positions in Å
C -0.1 -1.2 0.1
C 0.5 -0.4 -0.7
C 0.8 1.0 -0.4
O -0.4 1.7 -0.0
N -0.6 -0.9 1.3
H -0.3 -2.3 -0.2
H 0.9 -0.8 -1.7
H 1.3 1.5 -1.2
H 1.4 1.1 0.5
H -1.1 1.6 -0.7
H -0.8 0.1 1.4
H -1.3 -1.5 1.7

12
transition state, 38 kcal/mol above the reactant
C -0.1 -1.3 0.1
C 0.6 -0.5 -0.8
C 0.9 0.8 -0.3
O -0.7 1.6 0.3
N -0.6 -0.7 1.1
H -0.2 -2.4 -0.1
H 0.8 -0.8 -1.9
H 1.3 1.6 -1.0
H 1.3 0.9 0.7
H -1.3 1.6 -0.4
H -0.8 0.6 0.9
H -1.1 -1.4 1.8

12
product, 5 kcal/mol relative to the reactant
C -0.0 -1.4 -0.1
C 0.9 -0.7 -1.0
C 1.2 0.6 -0.9
O -1.0 2.0 1.4
N -0.8 -0.9 0.7
H 0.0 -2.5 -0.2
H 1.4 -1.3 -1.8
H 1.9 1.1 -1.5
H 0.7 1.2 -0.1
H -1.9 2.3 1.2
H -1.0 1.0 1.2
H -1.3 -1.5 1.2

Bond lengths, start to saddle to product (Å; atoms in order): C3–O4 1.44, 1.88, 3.44; N5–H11 1.01, 1.33, 1.94; O4–H11 2.23, 1.18, 0.97